Calculated start, saddle point and product (gas phase, electronic energies; ±0.7 kcal/mol)

CCO/N=C(/CC)OC → C=C.CCC(N=O)OC (loss of ethylene)

Reactant (Å):
C 2.5 0.5 -2.1
C 2.5 0.1 -0.6
O 1.3 -0.5 -0.2
N 0.3 0.5 -0.2
C -0.8 0.0 0.1
C -2.0 1.0 0.1
C -2.6 1.1 1.5
O -1.2 -1.2 0.3
C -0.4 -2.1 1.0
H 2.3 -0.3 -2.7
H 3.4 1.0 -2.4
H 1.7 1.3 -2.2
H 2.7 1.0 0.0
H 3.3 -0.7 -0.5
H -2.7 0.6 -0.6
H -1.6 2.0 -0.3
H -2.9 0.2 1.9
H -1.9 1.5 2.2
H -3.5 1.8 1.5
H -1.1 -2.9 1.5
H 0.3 -2.6 0.4
H 0.1 -1.6 1.8

Transition state (Å), 67 kcal/mol above it:
C 1.5 0.0 -2.0
C 2.5 -0.3 -1.2
O 1.8 0.1 0.8
N 0.9 0.9 0.7
C -0.2 0.4 0.0
C -1.4 1.2 -0.1
C -2.3 1.0 1.1
O -0.4 -1.0 0.0
C -0.2 -1.7 1.2
H 0.9 -0.8 -2.5
H 1.6 0.9 -2.6
H 0.5 0.5 -1.1
H 3.3 0.3 -1.0
H 2.6 -1.4 -0.9
H -2.0 0.9 -1.0
H -1.1 2.2 -0.2
H -2.6 -0.0 1.3
H -1.8 1.3 2.1
H -3.2 1.6 1.0
H -0.8 -2.6 1.2
H 0.8 -2.0 1.3
H -0.5 -1.1 2.1

Product (Å), at 40 kcal/mol:
C 2.2 0.0 -2.6
C 3.0 0.1 -1.5
O 1.3 0.4 1.6
N 0.6 1.1 1.1
C -0.3 0.5 -0.0
C -1.7 0.9 0.3
C -2.2 0.8 1.7
O 0.0 -0.8 -0.2
C -0.5 -1.8 0.7
H 1.3 -0.5 -2.6
H 2.5 0.5 -3.5
H 0.1 1.0 -0.9
H 3.9 0.6 -1.5
H 2.7 -0.4 -0.6
H -2.3 0.3 -0.4
H -1.9 1.9 -0.1
H -2.1 -0.2 2.1
H -1.6 1.5 2.4
H -3.3 1.1 1.8
H -1.6 -1.8 0.6
H -0.1 -2.7 0.4
H -0.2 -1.6 1.7

Changing bonds at start, saddle and product (Å; atoms numbered as listed): C1–H12 1.09, 1.41, 2.91; C2–O3 1.43, 2.14, 3.57; C5–H12 3.67, 1.34, 1.09